Lowest calculated barriers found (gas phase, electronic energies; closed-shell steps only; ±0.6 kcal/mol)

Reactions of C/N=C1\OCCC1C

| product | barrier (kcal/mol) | reaction energy (kcal/mol) | kind |
|---|---|---|---|
| CN=C=C(C)CCO | 81.4 | 30.6 |  |
| C/N=C/C(C)CC=O | 83.5 | 11.1 |  |
| C=CC(C)/C(O)=N/C | 85.2 | 12.1 |  |